Lowest calculated barriers found (gas phase, no zero-point energy; products apart, ions in contact; closed-shell steps only)

Start: C/C(O)=C/OCON
1. C=O.CC(N)(O)C=O; activation energy 239 ± 9 kJ/mol, energy change -133 ± 2 kJ/mol  (loss of formaldehyde)
2. CC(=O)C(O)CON; activation energy 256 ± 9 kJ/mol, energy change -56 ± 2 kJ/mol
3. C/C(O)=C/OC[NH2+][O-]; activation energy 288 ± 9 kJ/mol, energy change 98 ± 2 kJ/mol  ([1,2] shift of a group)
4. C[C@H](O)[C@@H]1NOCO1; activation energy 315 ± 2 kJ/mol, energy change -46 ± 2 kJ/mol

---

Start: C[C@H](O)[C@H]1COCS1
1. C/C=C1/COCS1.O; activation energy 299 ± 2 kJ/mol, energy change 54 ± 2 kJ/mol  (loss of water)
2. C[C@H]1SCOC[C@@H]1O; activation energy 301 ± 2 kJ/mol, energy change -3 ± 2 kJ/mol
3. C=[O+]C[C@@H]([S-])[C@H](C)O; activation energy 310 ± 9 kJ/mol, energy change 289 ± 9 kJ/mol  (ring opening)
4. C=C(SCO)C(C)O; activation energy 332 ± 2 kJ/mol, energy change 52 ± 2 kJ/mol
5. C.O=CC1COCS1; activation energy 382 ± 2 kJ/mol, energy change 60 ± 2 kJ/mol  (loss of methane)
6. C1CSCO1.CC=O; activation energy 393 ± 2 kJ/mol, energy change 71 ± 2 kJ/mol  (loss of acetaldehyde)

---

Start: NC(=O)/C=C/[O-]
1. N=C(O)/C=C/[O-]; activation energy 164 ± 2 kJ/mol, energy change 48 ± 2 kJ/mol  ([1,3] hydrogen shift)
2. N=C([O-])CC=O; activation energy 198 ± 2 kJ/mol, energy change 39 ± 2 kJ/mol  ([1,3] hydrogen shift)
3. NC([O-])=C=CO; activation energy 269 ± 2 kJ/mol, energy change 170 ± 2 kJ/mol  ([1,3] hydrogen shift)
4. N.O=C=C=C[O-]; activation energy 285 ± 2 kJ/mol, energy change 117 ± 2 kJ/mol  (loss of ammonia)
5. N=C([O-])/C=C/O; activation energy 296 ± 2 kJ/mol, energy change 89 ± 2 kJ/mol  ([1,5] hydrogen shift)

---

Start: COC(C)(OOO)C(F)=S
1. COC1(C)OOOC1=S.F; activation energy 194 ± 3 kJ/mol, energy change -31 ± 3 kJ/mol  (loss of hydrogen fluoride)